Dissociation, calculated (gas phase, no zero-point energy; products in contact; closed-shell steps only; from a machine-learned potential)

reaction energy in kcal/mol
NCCC(N)(Cl)NC=S>>NCC/C(N)=[NH+]\C=S.[Cl-]  -2.6 ± 0.6
CCSC(=S)C1CC12CC2>>CC[S-].[S+]#CC1CC12CC2  76.2 ± 2.1
CN(CO)C(N)Cl>>CN(C=[NH2+])CO.[Cl-]  -11.8 ± 0.5
NC(Br)(CO)CF>>[Br-].[NH2+]=C(CO)CF  14.1 ± 0.5
C=CN(C=O)SN>>C=C/N=C/[O-].[NH2+]=S  48.9 ± 2.1